Isomers by computed energy, kcal/mol (gas phase, no zero-point energy; best shapes found; from a machine-learned potential, ±0.7 kcal/mol)

isomer,energy
C[C@H]1CCN[C@](N)(C#N)O1,0
C=CC(C)OC(N)(N)C#N,18
C=CC1(C)N[C]C(N)(N)O1,45

isomer,energy
CC(C)C(=N)C(N)=O,0
CC(C)C(=N)C(=N)O,16
CC(C)C1=NC1(N)O,45
CC(C)=C([NH-])C(=[NH2+])O,61

isomer,energy
CCCC(C)(C#N)CC,0
CCC1(C)CCCC1=N,1
CCC[C@]1(C)C(=N)[C@@H]1C,38
CCCC1(CC)CC1=N,39

isomer,energy
CC1=N/C(=C(\C)S)C(C)S1,0
C=C1N=C([C@H](C)S)[C@@H](C)S1,8
C=C1N/C(=C(\C)S)C(C)S1,14
C=C/N=C(\C(C)=S)C(C)S,34
C=C=N/C(=C(\C)S)C(C)S,41